[R]C=C=C with phosphaethene (addition): calculated barriers for 13 substituents R (gas phase, electronic energies; relative to separate molecules; lowest routes found)

R = hydroxymethyl: C=C=CCO.C=P → C#CC(CO)CP

barrier, reaction energy (kcal/mol)
R = phenoxy, 20.0 ± 0.8, -26.4 ± 0.8
R = methylsulfonyl, 20.8 ± 0.7, -25.9 ± 0.6
R = H, 20.9 ± 0.4, -24.4 ± 0.3
R = propargyl, 20.9 ± 0.6, -25.2 ± 0.6
R = amino, 21.0 ± 0.4, -23.2 ± 0.4
R = dimethylamino, 21.1 ± 0.6, -22.2 ± 0.6
R = cyclopropyl, 21.1 ± 0.6, -23.7 ± 0.6
R = bromo, 21.5 ± 0.4, -26.1 ± 0.4
R = carboxymethyl, 21.9 ± 0.6, -23.7 ± 0.6
R = mercapto, 22.2 ± 0.4, -23.3 ± 0.4
R = dihydroxyboryl, 22.3 ± 0.6, -19.9 ± 0.6
R = silyl, 22.5 ± 0.4, -19.7 ± 0.4
R = hydroxymethyl, 22.6 ± 0.5, -25.1 ± 0.5